Computed reactions and barriers (electronic energies, gas phase; relative to separate molecules; ±4 kJ/mol)

C/[C:1](O)=[CH:2]\CN.NC[S:3]C#[C:4]F → C[C:1]1(O)[CH:2](CN)[C:4](F)=[C-][S+:3]1CN ([3+2] cycloaddition): formed C1-S3, C2-C4; barrier 100 kJ/mol; reaction energy -73 kJ/mol